Calculated barriers (electronic energies, gas phase; closed-shell steps only; from a machine-learned potential, ±0.6 kcal/mol)

CCN(C)/C(=C/[OH:2])N=[CH2:1]>>CCN(C)/C(C=[O:2])=N/[CH3:1]
broken O2–H3; formed C1–H3
barrier 33.2 kcal/mol

* * *

C[C@@H]1C(=[S:3])[O:2][CH2:1]N[C@@H]1C>>C[C@@H]1C(=[O:2])[S:3][CH2:1]N[C@@H]1C
broken C1–O2; formed C1–S3
barrier 27.8 kcal/mol

C[C@@H:4]1C(=[S:3])OCN[C@@H:2]1[CH3:1]>>C/[CH:4]=C(/OCN[CH:2]=[CH2:1])[SH:3]
broken C1–H5, C2–C4; formed S3–H5
barrier 50.9 kcal/mol

C[C@H]1NC[O:1][C:2](=S)[C@H:3]1C>>CC(NC[OH:1])[C:3](C)=[C:2]=S
broken O1–C2, C3–H4; formed O1–H4
barrier 81.0 kcal/mol

* * *

C(#C[CH:2]=[NH:3])/C=N\[BH2:1]>>C1#C[CH2:2][NH:3][BH:1]N=C1
broken B1–H4; formed B1–N3, C2–H4
barrier 48.5 kcal/mol

* * *

SN1CCC[CH:2]([NH2:1])[CH2:3]C1>>SN1CCC[CH:2]=[CH:3]C1.[NH3:1]
broken N1–C2, C3–H4; formed N1–H4
barrier 70.2 kcal/mol

SN1CCC[CH:2]([NH2:1])[CH2:3]C1>>SN(CCC[CH:2]=[NH:1])C[CH3:3]
broken N1–H4, C2–C3; formed C3–H4
barrier 103.4 kcal/mol

SN1CC[CH:2]([NH2:1])[CH2:3]CC1>>SN(CC[CH:2]=[NH:1])CC[CH3:3]
broken N1–H4, C2–C3; formed C3–H4
barrier 103.4 kcal/mol

NC1CC[N:3](S)[CH2:2][CH2:1]C1>>N[C@@H]1CC[N:3](S)[C@@H:1]([CH3:2])C1
broken C1–H4, C2–N3; formed C1–N3, C2–H4
barrier 110.3 kcal/mol